Isomers by computed energy, kcal/mol (electronic energies, gas phase; best shapes found)

isomer,energy
CN1CC=CC1=S,0.0
C/N=C1/C=CCS1,5.0 ± 0.5
C=CC(=S)/C=N\C,34.0 ± 0.5
C=CC1S/C1=N\C,34.8 ± 0.5

---

isomer,energy
CC(C)(F)C(S)CN,0.0
C[C@@H](CN)[C@@](C)(F)S,3.4 ± 0.6
CC(C)(F)[C-](S)C[NH3+],55.5 ± 0.6

---

isomer,energy
C=NCC(SN=C=O)C(C)=O,0.0
C=C1CN(O)CC1SN=C=O,32.4 ± 0.8
C[C@@]12CN(C[C@@H]1SN=C=O)O2,43.4 ± 0.8
CC12C[N+]3=[S-](N=C=O)(O1)C2C3,51.2 ± 0.8
CC1=CN(CCSN=C=O)O1,54.1 ± 0.8
C[C@@]12[CH-]N(C[C@@H]1SN=C=O)[OH+]2,122.8 ± 0.8

---

isomer,energy
C[C@@H]1CN[Si@@H](C)C1,0.0
C[SiH]1NCC1(C)C,17.9 ± 0.5
C[SiH2]/N=C\C(C)C,22.2 ± 0.5
C=C(C)CN[SiH2]C,23.5 ± 0.5
C=C(C)C[NH2+][SiH2][CH2-],75.3 ± 0.5

---

isomer,energy
N/C=C1\[C@@H]2CSN(N2)[C@]1(N)O,0.0
N=CC1=CCSN(N)C1(N)O,9.1 ± 0.8
N=C/C(=C/CSNN)C(=N)O,17.2 ± 0.8
N=C[C@@]12CCSN(N)[C@]1(N)O2,19.8 ± 0.8

---

isomer,energy
C[C@@H](C=N)N[C@@H]1NCCN1N,0.0
C/C(CN)=N\C1NCCN1N,0.4 ± 0.8
C/C(=C\N)NC1NCCN1N,0.8 ± 0.8
C=NC(N/C(C)=C/N)N(C)N,14.7 ± 0.8

---

isomer,energy
N[C@@H]1SCS[C@@H]1F,0.0
NCC(F)SC=S,14.0 ± 0.5
N=CSCSCF,17.9 ± 0.5
N=CC(F)SCS,18.0 ± 0.5
N/C(=C/F)SCS,21.3 ± 0.5

---

isomer,energy
C=NC1=C(C)CP1,0.0
C=C(C)CN=C=P,4.3 ± 0.5
CC12CNC1=PC2,26.7 ± 0.5
CC12CN=C1PC2,29.0 ± 0.5

---

isomer,energy
CC1=CC(CF)=COCC1=O,0.0
C/C=C1/C(=O)COC=C1CF,0.5 ± 0.8
C=C(O)C(C)=C=C(C=O)CF,22.4 ± 0.8
CC1=C=C(CF)COCC1=O,31.4 ± 0.8
CO/C=C(/CF)C1=C(C)C1=O,38.2 ± 0.8
CC1=C2C(CF)=COCC12O,47.5 ± 0.8

---

isomer,energy
C=N/C=C(\F)OC,0.0
CN=C=C(F)OC,19.2 ± 0.5
C[NH+]1[C-]=C(F)OC1,42.0 ± 0.5
C=[O+][C-](F)/C=N\C,43.7 ± 2.1